Calculated relative energies of isomers, kcal/mol (gas phase, electronic energies; best shapes found; ±0.6 kcal/mol)

CC1(COC=O)CN1  0.0
CC1C=NOCOC1  31.6
C=C1CNOCOC1  40.6
CC12COCON1C2  49.5
C=[N+]=C(C)COC[O-]  75.1